Addition: 15 computed examples (electronic energies, gas phase; relative to the pair in contact)

(reaction energy; kcal/mol)
C=CCOC(C)=O.[OH-]>>C=CCOC(C)([O-])O  -15.5 ± 0.3
C=C(C)COC(C)=O.[OH-]>>C=C(C)COC(C)([O-])O  -15.2 ± 0.4
CC(=O)OCC=O.[F-]>>CC(=O)OCC([O-])F  -3.8 ± 0.6
C=C(C)COC(C)=O.[CH2-]C#N>>C=C(C)COC(C)([O-])CC#N  -11.3 ± 0.8
CC(=O)OCC=O.[CH2-]C#N>>CC([O-])(CC#N)OCC=O  -15.2 ± 0.7
CC(=O)OCS.[C-]#N>>CC([O-])(C#N)OCS  +2.7 ± 0.6
COC(=O)CC1CO1.[C-]#N>>CO[C@]([O-])(C#N)C[C@@H]1CO1  +3.4 ± 0.7
C=C(C)COC(C)=O.[C-]#N>>C=C(C)COC(C)([O-])C#N  +6.4 ± 0.7
C=[N+]([O-])[O-].CC(=O)c1ccccn1>>CC(=O)C1=CC=CC(C[N+](=O)[O-])[N-]1  +2.9 ± 0.9
COC(C)=O.O=P([O-])(O)O>>COC(C)(O)OP(=O)([O-])O  +5.0 ± 0.7
CC(=O)OCc1ccc(C(F)(F)F)cc1.[CH2-]C#N>>CC(=O)OCC1=C[CH-]C(C(F)(F)F)=CC1CC#N  -1.8 ± 1.3
CC#CCC(=O)OC.C[S-]>>C/[C-]=C(/CC(=O)OC)SC  +11.8 ± 0.7
CC#CCOC(C)=O.[C-]#N>>C/[C-]=C(\C#N)COC(C)=O  -5.2 ± 0.7
C=C(C)COC(C)=O.[C-]#N>>[CH2-]C(C)(C#N)COC(C)=O  +23.2 ± 0.7
COC(C)=O.O=[N+]=O>>C/[O+]=C(/C)OON=O  +25.0 ± 0.6